Computed reactions and their energies (gas phase, no zero-point energy; products apart; closed-shell steps only; ±0.03 eV)

{"reactant": "NC1CCNS1", "reactions_ev": [{"product": "N=CCCNS", "reaction_energy": 0.54}, {"product": "C1=CSNC1.N", "reaction_energy": 0.71, "type": "loss of ammonia"}, {"product": "C=NSC(C)N", "reaction_energy": 0.44}]}

* * *

{"reactant": "CC1(S)CC=NC1=S", "reactions_ev": [{"product": "C[C@]12CC=N[C@@]1(S)S2", "reaction_energy": 0.22}, {"product": "C[C@]12CC=[NH+][C@@]1([S-])S2", "reaction_energy": 0.99}, {"product": "CC12[SH+]C1CN=C2[S-]", "reaction_energy": 1.86}, {"product": "CC(=S)C/C=N\\[C]S", "reaction_energy": 1.91}, {"product": "CC1(S)C=CN=C1S", "reaction_energy": 0.12, "type": "[1,5] hydrogen shift"}, {"product": "C/C=N\\C(=S)C(C)=S", "reaction_energy": 0.59}]}

* * *

{"reactant": "CC1=C(CN)NNCC1", "reactions_ev": [{"product": "C=C(C)C(=N)CN.C=N", "reaction_energy": 0.43, "type": "retro-[4+2] cycloaddition"}, {"product": "C[C@H]1CCNN[C@@]12CN2", "reaction_energy": 0.44}, {"product": "C=C/C(C)=C(/CN)NN", "reaction_energy": 0.64}]}

* * *

{"reactant": "Cc1np(N)c(N)c1O", "reactions_ev": [{"product": "CC(/N=P\\N)=C(\\O)[C]N", "reaction_energy": 1.93, "type": "ring opening"}, {"product": "CC1=NP(N)C(=N)C1O", "reaction_energy": 0.24}, {"product": "CC1=NP2N[C@]2(N)[C@H]1O", "reaction_energy": 0.94}, {"product": "CC(/N=P/N)=C(\\O)[C]N", "reaction_energy": 2.04, "type": "ring opening"}, {"product": "CC(=N/P=N)/C(O)=C/N", "reaction_energy": 0.71}, {"product": "CC1=NC1(O)/C(N)=P\\N", "reaction_energy": 2.1, "type": "[1,3] shift of a group"}, {"product": "Cc1[nH]p(N)c(=N)c1O", "reaction_energy": -0.05, "type": "[1,5] hydrogen shift"}]}